Addition, calculated (electronic energies, gas phase; relative to separate molecules; closed-shell steps only; from a machine-learned potential)

reaction energy, barrier in kcal/mol
C=CN(C)PC.OSC1=CN1 | CPN(C)CCC1N=C1SO | -52.7 ± 0.8 | 12.5 ± 0.8
C#CCCCl.CCBS | C=C(CCCl)B(S)CC | -46.0 ± 0.6 | 14.6 ± 0.6
C=C(O)C=S.FC#CS | CC(O)(C=S)C(F)=C=S | -36.5 ± 0.6 | 20.2 ± 0.7
S=C1CNC1=S.S=c1cc(Cl)[nH]o1 | S=C1ON=C(Cl)[C@@H]1[C@]1(S)CNC1=S | -27.1 ± 0.9 | 21.4 ± 2.2
C=C=C=NSS.CC(NO)ON | C=C([C]NSS)N(O)C(C)ON | -3.9 ± 0.9 | 23.8 ± 0.8
C#CC#CC.C[Si]1(F)C=N1 | C#CC(=C=C)[C@@H]1N[Si@@]1(C)F | -23.5 ± 0.7 | 24.0 ± 0.7
FC1C=NCC1.O=C1OCC1=S | O=C1OC=C1S[C@@H]1NCC[C@H]1F | -7.8 ± 0.9 | 25.5 ± 0.8
CC1=C(S)CO1.N/C=C(/F)P1NO1 | C[C@@]1([C@](F)(C=N)P2NO2)OC[C@H]1S | -24.6 ± 0.9 | 26.4 ± 0.9
C=C1CP1CS.N=C/C=N/CS | NC(/C=N/CS)CC1=CP1CS | -16.1 ± 0.8 | 31.6 ± 0.8
C=C(N)SC=N.CC1=NC(=O)C1=S | C=C(N)S/C=N/C1(O)N=C(C)C1=S | -10.5 ± 0.9 | 31.7 ± 0.9
C=C(N)NO.O=C=CNS | CC(N)(NO)OC#CNS | 7.4 ± 0.7 | 32.3 ± 0.7
C#CO[SiH2]C.C=CC1=CC1N | C#CO[Si@@H](C)C/C=C1\C[C@@H]1N | -42.6 ± 0.8 | 32.9 ± 0.8
C=C=CCC=C.OC/C=C(\F)Br | C=C=CCCCC(F)(Br)/C=C/O | -35.5 ± 0.8 | 34.3 ± 0.8
C#CCC(C)S.O/C=N/C(O)Br | C[C@@H](S)C/C=C/[C@@H](O)/N=C(/O)Br | -34.1 ± 0.8 | 35.2 ± 0.9
C/N=C/CC#N.CO/C(Cl)=C\N | COC(Cl)(C=N)N(C)CCC#N | -19.5 ± 0.8 | 35.3 ± 0.8
CC(=O)C(C)S.Cl/C=N/Cl | C=C(O[C@@H](Cl)NCl)[C@@H](C)S | 1.4 ± 0.7 | 35.4 ± 0.7
NC1=CCC1=O.NOC1C=CC1 | N=C1C(=O)C[C@@H]1[C@H]1C[C@H](ON)C1 | -29.5 ± 0.8 | 37.2 ± 0.9
ClC1=CNOC1.O=C(O)/C=C/S | O=C(O)C[C@@H](S)[C@@H]1NOC=C1Cl | -25.0 ± 0.8 | 38.5 ± 0.8
N#COC1=NC1.SN1CCSC1 | N=C(OC1=NC1)SN1CCSC1 | -30.8 ± 0.8 | 38.6 ± 0.8
CC/N=C(/C)O.SC1=COCC1 | CCN([C@@H](C)O)[C@H]1OCCC1=S | -7.2 ± 0.8 | 40.7 ± 0.8
C=NC1NN1C.Nn1ccoc1=S | CN1N/C1=N/CC1CN(N)C(=S)O1 | -20.3 ± 0.9 | 43.3 ± 0.9
Br[C@@H]1S[C@@H]2C[C@H]12.O=C=C1N=N1 | O=C(C1=NN1)[C@]12C[C@H]1S[C@H]2Br | -35.6 ± 0.8 | 47.9 ± 0.9
ClC1=CNOC1.O=C(O)/C=C/S | OC(O)(/C=C/S)C1NOC=C1Cl | 0.4 ± 0.8 | 48.7 ± 0.9
O=C(S)CCO.OCPNCS | OCCC(S)OP(CO)NCS | -18.9 ± 0.8 | 51.3 ± 0.8
CCCB(C)N.CNC#CC#N | CNC(=C=C=N)CCCB(C)N | -11.5 ± 0.8 | 81.3 ± 0.8